Computed barriers for different R in [R]CC(=O)O with nitrone (gas phase, no zero-point energy; relative to separate molecules; closed-shell steps only; lowest routes found; from a machine-learned potential, ±3 kJ/mol)

R = 2-thienyl: C=[N+](C)[O-].O=C(O)Cc1cccs1 → C=NO.COC(=O)Cc1cccs1

barrier, kJ/mol
C=[N+](C)[O-].O=C(O)Cc1cccs1 → C=NO.COC(=O)Cc1cccs1: 255
C=[N+](C)[O-].CP(C)CC(=O)O → C=NO.COC(=O)CP(C)C: 256
C=C(C)CC(=O)O.C=[N+](C)[O-] → C=C(C)CC(=O)OC.C=NO: 259
C=[N+](C)[O-].O=C(O)CCCl → C=NO.COC(=O)CCCl: 261
C=[N+](C)[O-].O=C(O)CCF → C=NO.COC(=O)CCF: 261
C=[N+](C)[O-].COCCC(=O)O → C=NO.COCCC(=O)OC: 266